Computed reactions, easiest found (electronic energies, gas phase; relative to separate molecules; products apart, ions in contact; closed-shell steps only)

reaction, reaction energy, barrier (kcal/mol)
CN1OCCC1(C)Cl -> C=C1CCON1C.Cl | 21.1 ± 0.6 | 24.8 ± 0.6
CN1OCCC1(C)Cl -> CC1=CCON1C.Cl | 20.6 ± 0.6 | 26.9 ± 0.6
CN1OCCC1(C)Cl -> C=NC(C)(Cl)CCO | -22.4 ± 0.6 | 59.5 ± 2.1
CN1OCCC1(C)Cl -> C[C@@H]1[C@H](Cl)CON1C | 4.8 ± 0.6 | 65.8 ± 0.6
CN1OCCC1(C)Cl -> C=CC(C)(Cl)N(C)O | 13.8 ± 0.6 | 85.3 ± 0.6
C#C/C=C(/C)N=C -> CC1=NCC=C=C1 | 6.1 ± 0.5 | 29.9 ± 0.5
C#C/C=C(/C)N=C -> C#CC1CN=C1C | 4.1 ± 0.5 | 42.9 ± 0.5
C#C/C=C(/C)N=C -> C=C=CC(=C)N=C | 2.0 ± 0.5 | 79.3 ± 0.5
C[C@@H]1CO[C@H](Br)OC1=S -> CC(COC=O)C(=S)Br | -5.8 ± 0.6 | 30.0 ± 0.7
C[C@@H]1CO[C@H](Br)OC1=S -> CC1=C(S)OC(Br)OC1 | 4.4 ± 0.6 | 59.0 ± 0.6
C[C@@H]1CO[C@H](Br)OC1=S -> CC(CBr)C(=S)OC=O | -5.6 ± 0.6 | 61.2 ± 0.6
C[C@@H]1CO[C@H](Br)OC1=S -> CC(C=S)COC(=O)Br | -3.9 ± 0.6 | 65.1 ± 0.6
C[C@@H]1CO[C@H](Br)OC1=S -> C=C(C)C(=S)OC(O)Br | 4.9 ± 0.6 | 72.5 ± 0.7
BrC1=NS1.NNC1CNS1 -> Br[C@@]1([NH2+]N[C@H]2CNS2)[N-]S1 | 2.2 ± 0.7 | 11.2 ± 0.7
COC1CC=NCC1 -> C1=CCCN=C1.CO | 15.8 ± 0.6 | 65.2 ± 0.6
COC1CC=NCC1 -> C=N/C=C\C(C)OC | 18.9 ± 0.6 | 106.4 ± 0.6
CC(C)SNO.CS/C=C/CO -> CSCC(CO)ONSC(C)C | -18.8 ± 0.8 | 45.9 ± 0.8
C=NSCN=S.Fc1nccn1Br -> C=NSCN1S[C@@]2(F)N=C[C@@H]1N2Br | -17.9 ± 2.2 | 5.8 ± 2.2
C=NSCN=S.Fc1nccn1Br -> C=NSCN(SBr)C1C=NC(F)=N1 | -55.2 ± 2.2 | 20.6 ± 2.2
C=NSCN=S.Fc1nccn1Br -> FC1=NC2CN3SCN=S3C2N1Br | -7.8 ± 2.2 | 21.4 ± 2.2
C=NSCN=S.Fc1nccn1Br -> C=NS[C@@H]1[C@H](SN=C)N=C(F)N1Br | -25.6 ± 2.2 | 24.3 ± 2.2
C=NSCN=S.Fc1nccn1Br -> C=NS/C=N/[S-].FC1N=CC=[N+]1Br | 17.5 ± 2.2 | 40.8 ± 2.2
BC[C@@H]1C[C@H]1N -> BC/C=C/CN | -5.5 ± 0.4 | 68.9 ± 0.4
BC[C@@H]1C[C@H]1N -> BC[C@@H]1[CH-][C@H]1[NH3+] | 68.7 ± 0.4 | 73.9 ± 0.4
BC[C@@H]1C[C@H]1N -> B[C@H]1[C@@H](C)[C@@H]1N | -6.7 ± 0.4 | 75.0 ± 0.4
CC1C(=O)ONP1O -> CC1C(=O)O[NH2+]P1[O-] | 16.1 ± 0.6 | 34.3 ± 0.6
CC1C(=O)ONP1O -> CC=C=O.O=PNO | 37.5 ± 0.6 | 50.1 ± 0.6
CC1C(=O)ONP1O -> CC1P=NOC1=O.O | 34.9 ± 0.6 | 57.5 ± 0.6
CC1C(=O)ONP1O -> CCC(=O)ONP=O | 1.5 ± 0.6 | 68.2 ± 0.6
CC1C(=O)ONP1O -> CC(=C=O)P(O)NO | 28.4 ± 0.6 | 72.9 ± 0.6
CC1C(=O)ONP1O -> CC1=C(O)ONP1O | 16.1 ± 0.6 | 76.9 ± 0.6
CC1C(=O)ONP1O -> C[C@@H]1P(O)N2O[C@]12O | 33.8 ± 0.6 | 81.9 ± 0.6
CC#C/C(Br)=C/C(C)SC -> CSC(C)/C=C1C(C)=C/1Br | 23.2 ± 0.7 | 69.7 ± 2.1
CC#C/C(Br)=C/C(C)SC -> Br.C=C=C=C=CC(C)SC | 38.4 ± 0.8 | 70.0 ± 0.8
CC#C/C(Br)=C/C(C)SC -> CSC(C)/C=C(\Br)C1=CC1 | 21.9 ± 0.7 | 80.1 ± 0.7
CC#C/C(Br)=C/C(C)SC -> CC=C=C(Br)[C@@H]1C[C@H]1SC | 9.7 ± 0.7 | 84.8 ± 0.7
C=C(S)C(C)O.NC/N=C(/S)Cl -> C[C@@H](O)C(=S)CN(CN)[C@@H](S)Cl | -11.6 ± 0.8 | 38.2 ± 0.8
C=C(S)C(C)O.NC/N=C(/S)Cl -> C[C@@H](O)[C@](C)(S)NC/N=C(/S)Cl | -18.9 ± 0.8 | 56.5 ± 0.8
O=CC(O)=C=C1CN1 -> O=C1/C(=C2\CN2)C1O | 24.1 ± 0.6 | 36.5 ± 0.6
O=CC(O)=C=C1CN1 -> NCC#CC(=O)C=O | -19.5 ± 0.6 | 44.6 ± 0.6
O=CC(O)=C=C1CN1 -> O=CC(=O)/C=C1\CN1 | -18.9 ± 0.6 | 51.2 ± 0.6